Loss of bromide: 4 computed examples (gas phase, electronic energies; products in contact; closed-shell steps only; from a machine-learned potential)

reaction energy, barrier in kJ/mol
C=C([O-])CBr | O=C1CC1.[Br-] | -28 ± 2 | 72 ± 2
C/C([O-])=C\Br | CC=C=O.[Br-] | -106 ± 2 | 164 ± 8
N[C@H]1C[C@](O)(CBr)[C@@]1(N)S | C=C(O)CC(N)C(=[NH2+])S.[Br-] | 40 ± 3 | 182 ± 3
CC[C@]1(Br)O[C@H](C)[C@H]1C | CCC1=C(C)C(C)[OH+]1.[Br-] | 247 ± 3 | 372 ± 3